Calculated reactions, lowest barriers found (gas phase, no zero-point energy; ±0.6 kcal/mol)

{
 "reactant": "CN1C=C=CC(O)=C1",
 "reactions_kcal_mol": [
  {
   "product": "C#C/C=C(O)\\C=N\\C",
   "barrier": 26.7,
   "reaction_energy": -6.5,
   "type": "ring opening"
  },
  {
   "product": "C[n+]1[c-]ccc(O)c1",
   "barrier": 62.9,
   "reaction_energy": -12.2,
   "type": "[1,2] hydrogen shift"
  },
  {
   "product": "CN1C=C=CC(=O)C1",
   "barrier": 66.8,
   "reaction_energy": 9.3,
   "type": "[1,3] hydrogen shift"
  }
 ]
}